Partners for N#C/C=C\C=O: lowest calculated barriers found (electronic energies, gas phase; relative to separate molecules; ±0.6 kcal/mol)

| partner | products | barrier (kcal/mol) | reaction energy (kcal/mol) |
|---|---|---|---|
| cyclopentadiene | N#C[C@H]1[C@@H](C=O)[C@H]2C=C[C@@H]1C2 | 10.9 | -27.2 |
| formic acid | N#C/C=C\C(O)OC=O | 12.1 | -10.6 |
| hydrogen bromide | N#CC(Br)/C=C\O | 16.4 | -7.8 |
| 1,3-butadiene | N#C[C@H]1CC=CC[C@H]1C=O | 17.1 | -42.5 |
| isoprene | CC1=CC[C@H](C=O)[C@H](C#N)C1 | 17.5 | -43.4 |
| hydrogen chloride | N#C/C=C\C(O)Cl | 27.6 | -9.4 |
| methyl hydroperoxide | COOC(O)/C=C\C#N | 32.0 | -15.8 |
| hydrogen cyanide | N#CC1C=COC=N1 | 32.2 | -13.2 |
| phosphine | N#CC(P)/C=C\O | 37.4 | -15.5 |
| pyridine | N#C[C@H]1C=CO[C@@H]2C=CN=C[C@H]12 | 39.5 | 5.0 |
| methanethiol | CSC(C#N)CC=O | 42.1 | -20.7 |